Addition: 6 computed examples (gas phase, electronic energies; relative to separate molecules; closed-shell steps only; ±0.8 kcal/mol)

reaction energy in kcal/mol
C=C1CCP1.O=NC#CF → C=C1CCP1C(F)C#[N+][O-]: -74
CN1C=NOC1.O=CC(O)=C=S → CN1CONC1C(=S)C(=O)C=O: -10
C/C=N\C#CBr.CC(=[OH+])C1[BH2-]C1 → C\C=N/C(=C\Br)/[O+]=C(\C)C1[BH2-]C1: -33
CC(=N)CC=N.CS/C(C)=N\N → CS[C@@](C)(N=N)[C@@H](N)CC(C)=N: -7
FCC1=CCO1.OC1SCN1O → O[C@@H]1SCN1O[C@H]1CO[C@@H]1CF: -20
C=CC(=O)F.CC(C=O)CBr → O=CC(CBr)CCCC(=O)F: -22